Addition, calculated (electronic energies, gas phase; relative to separate molecules; machine-learned potential)

(barrier, reaction energy; kJ/mol)
C#CCC1C=C1.CC/C=C(\Cl)Br>>C/C=C\C(Cl)(Br)/C=C/CC1C=C1  165 ± 4  -150 ± 4
BrC1C=CC1.CC(F)(P)CCl>>C[C@](F)(CCl)P[C@@H]1CC[C@H]1Br  180 ± 3  -131 ± 3
CN(S)C#N.CN(S)C(O)=S>>CN(S)C(=N)SC(=O)N(C)S  14 ± 3  -98 ± 3
CC(=O)SS.OPC(F)N=S>>CC(O)(SS)S/N=C(/F)PO  84 ± 9  -123 ± 9
C#CNSCS.C=CON(C)S>>CN(S)OCCC=C=NSCS  119 ± 4  -163 ± 4
O=C1SC(=S)C23CP12=N3.OC1(F)NS1>>O=C1SC(S)(OC2(F)NS2)C23CP12=N3  152 ± 4  -41 ± 4